Lowest calculated barriers found (electronic energies, gas phase; products apart; closed-shell steps only)

C[C@@H](N)[C@@]1(CCl)NCS1

| product | barrier (kJ/mol) | reaction energy (kJ/mol) |
|---|---|---|
| CC(N)/C(CCl)=[NH+]\C[S-] | 161 ± 3 | 87 ± 3 |
| CC(N)/C(CCl)=[NH+]/C[S-] | 165 ± 3 | 77 ± 3 |

C=C=C=C(CN)C(O)O

| product | barrier (kJ/mol) | reaction energy (kJ/mol) |
|---|---|---|
| C=C=C=C(C=O)CN.O | 202 ± 3 | 32 ± 3 |
| C=CC#CC(O)O.C=N | 217 ± 3 | 85 ± 3 |
| C=C=C=CCN.O=CO | 310 ± 3 | 18 ± 3 |
| C=C=C=CC(O)O.C=N | 354 ± 3 | 114 ± 3 |

C[C@@H]1N(C)CC[C@]12C=N2

| product | barrier (kJ/mol) | reaction energy (kJ/mol) |
|---|---|---|
| CC1=C(C=N)CCN1C | 214 ± 9 | -137 ± 3 |
| CC1C(C=N)=CCN1C | 243 ± 9 | -99 ± 3 |

C=C=C1CC(=C)C1C(C)=O

| product | barrier (kJ/mol) | reaction energy (kJ/mol) |
|---|---|---|
| C=CC1=C(C(C)=O)C(=C)C1 | 335 ± 2 | -84 ± 2 |
| C=C1C[C@@]23C[C@@]12[C@@H]3C(C)=O | 343 ± 9 | 78 ± 2 |

C=C[C@@H]1SC=C[C@@H]1[C@@H](C)S

| product | barrier (kJ/mol) | reaction energy (kJ/mol) |
|---|---|---|
| C[C@@H](S)[C@@H]1C=CC[C@H]1C=S | 176 ± 3 | -6 ± 3 |
| C.C=C[C@@H]1SC=C[C@@H]1C=S | 402 ± 3 | 81 ± 3 |

C/C(=N\N)C(N)(CF)C(=N)F

| product | barrier (kJ/mol) | reaction energy (kJ/mol) |
|---|---|---|
| C/C(NN)=C(\N)CF.N#CF | 223 ± 3 | 200 ± 3 |
| C.N=C(F)C(N)(C#[N+][NH-])CF | 361 ± 3 | 191 ± 3 |
| C/C=N\N.N=C(F)C(=N)CF | 454 ± 3 | 87 ± 3 |